Calculated reactions, lowest barriers found (electronic energies, gas phase; products apart; closed-shell steps only; ±2 kJ/mol)

C[C@H]1CCB[C@@H]1N
* CC1CC[BH-]2[NH2+]C21, Ea = 19 kJ/mol; ΔE = -23 kJ/mol  (ring closure (ring of 3))
* CCCCBC=N, Ea = 418 kJ/mol; ΔE = 59 kJ/mol

CC(=C=N)[C@H]1C=C[C@@](C)(S)C1
* C.CC(=C=N)C1=CC=C(S)C1, Ea = 310 kJ/mol; ΔE = 42 kJ/mol  (loss of methane)